[3,3] sigmatropic shift, calculated (gas phase, no zero-point energy; closed-shell steps only)

(reaction energy, barrier; eV)
- C=CC1C=CN1C#COCC → CCOC1=C=N/C=C\C=C\C1: -1.15 ± 0.03, 0.83 ± 0.03
- C=C(Br)SC(=S)C(C)=N → CC(=C=S)NCC(=S)Br: 0.64 ± 0.03, 1.62 ± 0.03
- C=C(O)C(C)(C=S)CN=O → C=NOC/C(O)=C(/C)C=S: -0.69 ± 0.03, 1.30 ± 0.03
- C=C(Br)OCC=O → C=COCC(=O)Br: -0.53 ± 0.02, 1.59 ± 0.02
- CN1CC=C(Br)C(=O)C1=S → C=CC1(Br)S/C(=N\C)C1=O: 0.83 ± 0.03, 2.81 ± 0.03
- O=C1OCC=CCO1 → C=CC1COC(=O)O1: -0.44 ± 0.01, 1.85 ± 0.02